Lowest calculated barriers found (electronic energies, gas phase; reactants and products apart; closed-shell steps only)

reaction, barrier, reaction energy (kcal/mol)
C=NC(C)(O)S.Cl/C=C1\C[SiH2]1 >> C=NC(C)(O)S[SiH2]C/C=C\Cl  29.5 ± 0.8  -63.1 ± 0.8
C=NC(C)(O)S.Cl/C=C1\C[SiH2]1 >> C=N[C@@](C)(S)O[C@]1(CCl)C[SiH2]1  57.9 ± 0.8  -15.3 ± 0.8
C[C@@H]1CC[C@]12C[C@H]2C >> CC(C)C1=CCC1C  81.0 ± 2.0  -6.2 ± 0.3
C[C@@H]1CC[C@]12C[C@H]2C >> CC[C@@H](C)C1=C[C@H]1C  108.6 ± 0.3  18.6 ± 0.3
C[C@@H]1CC[C@]12C[C@H]2C >> CCCCC1=CC1C  108.6 ± 0.3  19.7 ± 0.3
C1OCSCP1 >> C=PCSCO  57.5 ± 0.4  8.0 ± 0.4
C1OCSCP1 >> C=PCOCS  61.1 ± 0.5  20.1 ± 0.4
C1OCSCP1 >> C=[PH]1CSCO1  64.2 ± 0.4  5.2 ± 0.4
C1OCSCP1 >> C=[O+]CPC[S-]  71.6 ± 2.0  69.7 ± 2.1
C1OCSCP1 >> COCP1CS1  80.7 ± 2.0  0.6 ± 0.4
C1OCSCP1 >> C1OCP1.C=S  86.7 ± 0.4  47.8 ± 0.4
C1OCSCP1 >> OCSC1CP1  88.4 ± 0.4  7.8 ± 0.4
C1OCSCP1 >> C1=PCOCS1.[H][H]  99.0 ± 2.0  32.4 ± 0.4
C=NSCN=S.O=C=CC(=O)S >> C=NSC[N+]#S1=C([O-])C=C(S)O1  0.7 ± 2.2  -9.3 ± 2.2
C=NSCN=S.O=C=CC(=O)S >> O=C=CC(=S)OCNSCN=S  10.6 ± 2.2  -15.7 ± 2.2
CS[C@@H]1COC[C@@H]1O >> C=C(SC)C(O)CO  77.9 ± 0.6  8.3 ± 0.6
CS[C@@H]1COC[C@@H]1O >> CSCCOCC=O  85.0 ± 0.6  11.2 ± 0.6
CS[C@@H]1COC[C@@H]1O >> CO[C@H]1COC[C@H]1S  90.5 ± 0.6  11.9 ± 0.6
CS[C@@H]1COC[C@@H]1O >> COCC(C=O)SC  91.9 ± 0.6  10.1 ± 0.6
CS[C@@H]1COC[C@@H]1O >> C=C(O)C(CO)SC  92.4 ± 0.6  2.7 ± 0.6
CS[C@@H]1COC[C@@H]1O >> CSC1COCC1=O.[H][H]  95.7 ± 0.6  23.0 ± 0.6
NCCC1(O)C[SiH2]1 >> OC1CCN[SiH2]C1  29.8 ± 0.6  -48.5 ± 0.5
NCCC1(O)C[SiH2]1 >> C[SiH2]C(=O)CCN  47.5 ± 2.1  -26.6 ± 0.5
NCCC1(O)C[SiH2]1 >> NC/C=C1/C[SiH2]1.O  75.0 ± 0.5  19.5 ± 0.5
NCCC1(O)C[SiH2]1 >> NC/C=C1\C[SiH2]1.O  77.6 ± 0.5  19.8 ± 0.5
CC(Cl)=C(O)O.CC(Cl)C(=S)S >> C[C@@H](Cl)C(=S)SC(O)(O)[C@@H](C)Cl  12.8 ± 0.8  -22.2 ± 0.8
CC(Cl)=C(O)O.CC(Cl)C(=S)S >> C[C@@H](Cl)[C@@H](S)S[C@](C)(Cl)C(=O)O  19.7 ± 0.8  -33.3 ± 0.8
CC(Cl)=C(O)O.CC(Cl)C(=S)S >> C/C(Cl)=C(/S)SC(O)(O)C(C)Cl  29.1 ± 0.8  -15.7 ± 0.8
CC(Cl)=C(O)O.CC(Cl)C(=S)S >> C[C@@H](Cl)[C-]([SH2+])S[C@](C)(Cl)C(=O)O  32.0 ± 0.8  15.8 ± 0.8
CC(Cl)=C(O)O.CC(Cl)C(=S)S >> C[C@@H](Cl)C(=S)S[C@](C)(Cl)C(O)O  35.4 ± 0.8  -16.7 ± 0.8
C/C=C(/Cl)OC1=C(CCl)C1 >> C=C1C=C1O/C(Cl)=C\C.Cl  46.0 ± 0.7  20.0 ± 0.7
C/C=C(/Cl)OC1=C(CCl)C1 >> CC#COC1=C(CCl)C1.Cl  72.9 ± 0.7  40.7 ± 0.7